Easiest reactions found, calculated (gas phase, no zero-point energy; relative to separate molecules; closed-shell steps only; machine-learned potential, ±3 kJ/mol)

{"reactant": "C#C/N=C(/C)F.O=CN1SC1F", "reactions_kj_mol": [{"product": "C[C@@]1(F)N=C=C[C@H](N2S[C@@H]2F)O1", "barrier": 118, "reaction_energy": -2, "type": "[4+2] cycloaddition"}, {"product": "C=C=N[C@@](C)(F)[C@]1(F)SN1C=O", "barrier": 265, "reaction_energy": -131, "type": "addition"}]}
{"reactant": "C=C(C)CSC.CCSCN", "reactions_kj_mol": [{"product": "CCSCNCC(C)CSC", "barrier": 238, "reaction_energy": -55, "type": "addition"}, {"product": "CCSCNC(C)(C)CSC", "barrier": 255, "reaction_energy": -66, "type": "addition"}]}